Calculated start, saddle point and product (electronic energies, gas phase; ±0.6 kcal/mol)

C=C=C(C(=C)F)C(C)Br → C=C1CC(F)=C1C(C)Br (ring closure (ring of 4))

Reactant (Å):
C 0.72 2.31 0.20
C 0.24 1.12 -0.01
C -0.24 -0.09 -0.22
C -1.52 -0.27 -0.92
C -2.61 0.49 -0.84
F -1.53 -1.37 -1.70
C 0.49 -1.32 0.24
C 1.90 -1.09 0.71
Br -0.56 -2.14 1.70
H 1.40 2.77 -0.51
H 0.45 2.87 1.09
H -3.49 0.26 -1.42
H -2.61 1.34 -0.18
H 0.44 -2.07 -0.54
H 2.49 -0.67 -0.11
H 2.35 -2.02 1.03
H 1.93 -0.38 1.54

Transition state (Å), 35 kcal/mol above it:
C 0.38 2.17 0.05
C -0.24 1.01 -0.04
C -0.31 -0.36 -0.22
C -1.52 -0.43 -0.89
C -2.27 0.73 -0.68
F -1.87 -1.38 -1.76
C 0.58 -1.43 0.28
C 1.96 -0.96 0.67
Br -0.26 -2.32 1.83
H 1.43 2.24 -0.22
H -0.13 3.07 0.35
H -2.91 1.14 -1.45
H -2.50 1.00 0.34
H 0.63 -2.23 -0.46
H 2.45 -0.51 -0.19
H 2.57 -1.78 1.03
H 1.89 -0.21 1.46

Product (Å), at -6 kcal/mol:
C -0.21 1.79 1.14
C -0.69 0.94 0.24
C -0.38 -0.44 -0.20
C -1.39 -0.39 -1.08
C -1.85 1.01 -0.76
F -1.87 -1.25 -1.95
C 0.66 -1.43 0.15
C 2.07 -0.92 -0.02
Br 0.39 -1.99 2.02
H 0.62 1.53 1.78
H -0.65 2.77 1.26
H -1.73 1.74 -1.56
H -2.84 1.09 -0.32
H 0.50 -2.35 -0.42
H 2.23 -0.66 -1.06
H 2.79 -1.67 0.28
H 2.23 -0.03 0.59

Changing bonds at start, saddle and product (Å; atoms numbered as listed): C2–C5 3.03, 2.14, 1.54